Isomers by computed energy, kcal/mol (gas phase, no zero-point energy; best shapes found; ±0.6 kcal/mol)

C[C@H]1CN[C@@H](CCl)SC1  0.0
C[C@H]1CNC[C@@H](Cl)SC1  4.1
CC(CS)C/N=C/CCl  12.8
CC(CN)CS/C=C/Cl  16.6
CC(CS)C/N=C\CCl  17.0
C=NC(CCl)SCCC  18.6
C[C@H]1C[NH2+][C@@H]([CH-]Cl)SC1  64.7
C[C-]1C[NH2+]C(CCl)SC1  73.5

CC(=O)CNC=N  0.0
CC1CNC=NO1  36.2
C=CCN/C=N\O  47.1
C=CCNCN=O  74.2

CNC1=C([S-])[NH2+]CC1(C)Cl  0.0
CNC(=C=S)C(C)(Cl)CN  7.8
C/N=C(/C=S)C(C)(Cl)CN  10.8
CN[C@]1(C=S)C[C@@]1(Cl)CN  15.7
CN[C@H]1[C]SNC[C@]1(C)Cl  34.4

C/B=C1/CCCC1F  0.0
C#CB(C)C(F)CC  0.3
CB=C1CCCC1F  1.0